Calculated barriers for different R in [R]CC#N with water (addition) (gas phase, electronic energies; relative to separate molecules; closed-shell steps only; lowest routes found)

R = methyl: CCC#N.O → CCC(=N)O

| R | barrier (kcal/mol) | reaction energy (kcal/mol) |
|---|---|---|
| trifluoromethoxy | 53.5 ± 0.6 | -15.4 ± 0.6 |
| acetoxy | 53.6 ± 0.6 | -13.4 ± 0.6 |
| phenyl | 55.0 ± 0.7 | -10.6 ± 0.7 |
| methoxy | 55.0 ± 0.5 | -12.4 ± 0.4 |
| trifluoromethyl | 55.0 ± 0.6 | -11.5 ± 0.6 |
| cyano | 55.2 ± 0.4 | -15.2 ± 0.4 |
| difluoromethyl | 55.3 ± 0.5 | -11.0 ± 0.5 |
| nitro | 55.5 ± 0.5 | -14.6 ± 0.5 |
| 2-furyl | 55.5 ± 0.6 | -10.9 ± 0.6 |
| ethynyl | 55.7 ± 0.4 | -13.3 ± 0.4 |
| fluoromethyl | 55.8 ± 0.4 | -9.7 ± 0.4 |
| oxiranyl | 55.8 ± 0.5 | -10.0 ± 0.5 |
| methyl | 56.0 ± 0.4 | -8.3 ± 0.3 |
| vinyl | 56.2 ± 0.4 | -9.5 ± 0.4 |
| 4-fluorophenyl | 56.3 ± 0.8 | -10.8 ± 0.8 |
| tert-butyl | 56.6 ± 0.6 | -6.7 ± 0.6 |
| H | 56.8 ± 0.3 | -8.4 ± 0.3 |